Calculated reactions (gas phase, no zero-point energy; reactants and products apart; closed-shell steps only)

C[C:1]1=C2C(=C=N)OC1[CH2:3][O:2]2>>C[C@:1]12C(=[O:2])C(=C=N)O[C@H]1[CH2:3]2
broken O2–C3; formed C1–C3
Ea = 77 ± 9 kJ/mol, ΔE -397 ± 9 kJ/mol


C(C1CC[CH+][CH2:1]C1)#[N:2]>>C(C1CCC=[CH:1]C1)#[NH+:2]
broken C1–H3; formed N2–H3
Ea = 53 ± 2 kJ/mol, ΔE -83 ± 2 kJ/mol

C(C1CC[CH+:1][CH2:2][CH2:3]1)#[N:4]>>C(C1CC[CH2:1][CH:2]=[CH:3]1)#[NH+:4]
broken C2–H5, C3–H6; formed C1–H5, N4–H6
Ea = 151 ± 2 kJ/mol, ΔE -81 ± 2 kJ/mol

N#CC1CC[CH+:1][CH2:2][CH2:3]1>>N#CC(CC[CH2+:1])[CH:3]=[CH2:2]
broken C1–C2, C2–H4, C3–H5; formed C1–H4, C2–H5
Ea = 258 ± 2 kJ/mol, ΔE 134 ± 2 kJ/mol


C1CC1S[CH:2]=[NH:1].C[C:3]1=CC(=[NH:4])C1>>C[C@@:3]12C=C(C1)[NH:4][C@H:2](SC1CC1)[NH:1]2
formed N1–C3, C2–N4
Ea = 172 ± 4 kJ/mol, ΔE 156 ± 4 kJ/mol

C(SC1CC1)=[NH:1].C[C:2]1=[CH:3]C(=N)C1>>C[C@@H:2]1CC(=N)[C@H:3]1/[N:1]=C\SC1CC1
broken N1–H4; formed N1–C3, H4–C2
Ea = 257 ± 4 kJ/mol, ΔE -84 ± 4 kJ/mol

C[C:2]1=CC(=[NH:3])C1.N=CSC1C[CH2:1]1>>C[C@@:2]1([C@H:1]2C[C@@H]2SC=N)C=C([NH2:3])C1
broken C1–H4; formed C1–C2, H4–N3
Ea = 336 ± 4 kJ/mol, ΔE -86 ± 4 kJ/mol


N#CS[C:1]1=[CH:2][C:3]1=O>>N#CS[C:1]#[CH:2].[O+]#[C-:3]
broken C1–C3, C2–C3
Ea = 138 ± 2 kJ/mol, ΔE -4 ± 2 kJ/mol

N#C[S:1][C:2]1=[CH:3][C:4]1=O>>N#C[S:1][C:4](=O)[C:2]#[CH:3]
broken S1–C2, C3–C4; formed S1–C4
Ea = 145 ± 2 kJ/mol, ΔE -38 ± 2 kJ/mol

O=[C:5]1[C:3]([S:2]C#[N:1])=[CH:4]1>>O=[C:5]([N:1]=C=[S:2])[C:3]#[CH:4]
broken S2–C3, C4–C5; formed N1–C5
Ea = 167 ± 2 kJ/mol, ΔE -71 ± 2 kJ/mol


ClCNC1[PH:3][S:4]1.O=[N:1][n:2]1[nH][nH][nH]s1>>O=[N:1][S:4]C(NCCl)[PH:3][n:2]1[nH][nH][nH]s1
broken N1–N2, P3–S4; formed N1–S4, N2–P3
Ea = 153 ± 4 kJ/mol, ΔE -59 ± 4 kJ/mol


CC1(C)C[NH:1][CH2:2][NH:3]O1>>CC(C)(C[NH2:1])O[N:3]=[CH2:2]
broken N1–C2, N3–H4; formed N1–H4
Ea = 252 ± 2 kJ/mol, ΔE 14 ± 2 kJ/mol

CC1(C)CN[CH2:1][NH:2][O:3]1>>CC(C)(CN[CH:1]=[NH:2])[OH:3]
broken C1–H4, N2–O3; formed O3–H4
Ea = 254 ± 9 kJ/mol, ΔE -172 ± 2 kJ/mol

C[C:1]1(C)CNC[NH:2][O:3]1>>C[C:1]1(C)CNC[NH+:2]1[O-:3]
broken C1–O3; formed C1–N2
Ea = 266 ± 9 kJ/mol, ΔE 61 ± 2 kJ/mol

CC1(C)C[NH:1][CH2:2][NH:3]O1>>CC(C)(C[N:1]=[CH2:2])O[NH2:3]
broken N1–H4, C2–N3; formed N3–H4
Ea = 270 ± 2 kJ/mol, ΔE 58 ± 2 kJ/mol

CC1(C)CN[CH2:1][NH:2][O:3]1>>CC1(C)CN[CH:1]([NH2:2])[O:3]1
broken C1–H4, N2–O3; formed C1–O3, N2–H4
Ea = 297 ± 2 kJ/mol, ΔE -167 ± 2 kJ/mol

C[C:1]1(C)[CH2:2]NCN[O:3]1>>C[C:1](C)=[CH:2]NCN[OH:3]
broken C1–O3, C2–H4; formed O3–H4
Ea = 325 ± 3 kJ/mol, ΔE 44 ± 2 kJ/mol


Cl[C@@]12C[C@@H]1C[C@H]2[S:3][CH2:2][NH2:1]>>Cl[C@@]12C[C@@H]1C[C@H]2[SH:3].[NH:1]=[CH2:2]
broken N1–H4, C2–S3; formed S3–H4
Ea = 217 ± 3 kJ/mol, ΔE 93 ± 3 kJ/mol

NCS[C@@H]1C[C@H:1]2[CH2:2][C@@:3]12Cl>>NCS[C@@H]1C[C:1](=[CH2:2])[C@H:3]1Cl
broken C1–H4, C2–C3; formed C3–H4
Ea = 287 ± 3 kJ/mol, ΔE -44 ± 3 kJ/mol


CN(S)O[CH:3]=[CH2:2].FCC#CN[SH:1]>>CN(S)O[CH:3]([S:1]NC#CCF)[CH3:2]
broken S1–H4; formed S1–C3, H4–C2
Ea = 119 ± 4 kJ/mol, ΔE -112 ± 4 kJ/mol


CP1CO[CH:2]([Br:3])[CH2:1]C1>>CP1CO[CH:2]=[CH:1]C1.[BrH:3]
broken C1–H4, C2–Br3; formed Br3–H4
Ea = 147 ± 2 kJ/mol, ΔE 84 ± 3 kJ/mol

C[P:1]1CCC(Br)[O:2][CH2:3]1>>C[P:1]1(=[CH2:3])CCC(Br)[O:2]1
broken O2–C3; formed P1–O2
Ea = 235 ± 3 kJ/mol, ΔE 5 ± 2 kJ/mol

CP1CO[CH:3]([Br:4])[CH2:2][CH2:1]1>>CP1CO[CH:3]([CH2:2][Br:4])[CH2:1]1
broken C1–C2, C3–Br4; formed C1–C3, C2–Br4
Ea = 315 ± 3 kJ/mol, ΔE 12 ± 2 kJ/mol

CP1C[CH2:1][CH:2](Br)[O:3]C1>>CP(C/[CH:1]=[CH:2]/Br)C[OH:3]
broken C1–H4, C2–O3; formed O3–H4
Ea = 363 ± 2 kJ/mol, ΔE 78 ± 2 kJ/mol


N=C(ON)/C(C=[CH2:1])=C/[OH:2]>>N=C(ON)/C(C=[O:2])=C/[CH3:1]
broken O2–H3; formed C1–H3
Ea = 103 ± 3 kJ/mol, ΔE -32 ± 3 kJ/mol


NC[C@@H](Br)[C@@:1](CN)([OH:2])[Cl:3]>>NCC(Br)[C:1](CN)=[O:2].[ClH:3]
broken C1–Cl3, O2–H4; formed Cl3–H4
Ea = 140 ± 3 kJ/mol, ΔE 46 ± 3 kJ/mol

NC[C@@H:1]([Br:2])[C@:3](Cl)([OH:4])[CH2:5]N>>NC[CH:1]([C:3](Cl)=[O:4])[CH2:5]N.[BrH:2]
broken C1–Br2, C3–C5, O4–H6; formed C1–C5, Br2–H6
Ea = 226 ± 3 kJ/mol, ΔE 27 ± 3 kJ/mol

NC[C@](O)(Cl)[C@H:2](Br)C[NH2:1]>>NCC(O)(Cl)[C-:2](Br)C[NH3+:1]
broken C2–H3; formed N1–H3
Ea = 276 ± 3 kJ/mol, ΔE 256 ± 3 kJ/mol

NC[C@@H](Br)[C@:1](Cl)([OH:2])[CH2:3]N>>NCC(Br)/[C:1](Cl)=[CH:3]\N.[OH2:2]
broken C1–O2, C3–H4; formed O2–H4
Ea = 341 ± 3 kJ/mol, ΔE 63 ± 3 kJ/mol

NC[C@@H:1](Br)[C@@:2](Cl)(CN)[OH:3]>>NC[C:2](Cl)=[O:3].NC[CH2:1]Br
broken C1–C2, O3–H4; formed C1–H4
Ea = 384 ± 3 kJ/mol, ΔE 41 ± 3 kJ/mol


CP[C:2](C(=O)F)([NH:1]C)[F:3]>>CP/[C:2](C(=O)F)=[N:1]/C.[FH:3]
broken N1–H4, C2–F3; formed F3–H4
Ea = 174 ± 3 kJ/mol, ΔE 41 ± 3 kJ/mol

CN[C:1](C(=O)F)([F:2])[PH:3]C>>CN/[C:1](C(=O)F)=[P:3]/C.[FH:2]
broken C1–F2, P3–H4; formed F2–H4
Ea = 176 ± 3 kJ/mol, ΔE 12 ± 3 kJ/mol

CP[C:2](F)([NH:1]C)[C:3](=O)[F:4]>>CP/[C:2](F)=[N:1]/C.[FH:4].[O+]#[C-:3]
broken N1–H5, C2–C3, C3–F4; formed F4–H5
Ea = 200 ± 3 kJ/mol, ΔE 67 ± 3 kJ/mol

CP[C:3](F)(C(F)=[O:4])[NH:2][CH3:1]>>CP/[C:3](F)=C(\F)[OH:4].[CH2:1]=[NH:2]
broken C1–H5, N2–C3; formed O4–H5
Ea = 293 ± 3 kJ/mol, ΔE 181 ± 3 kJ/mol